Lowest calculated barriers found (electronic energies, gas phase; machine-learned potential)

**CC1=NC=CCN1**
→ C=C/C=N\C(C)=N: barrier 39.9 ± 0.5 kcal/mol, energy change 15.4 ± 0.5 kcal/mol
→ CC1=NCCC=N1: barrier 52.0 ± 0.5 kcal/mol, energy change 2.1 ± 0.5 kcal/mol
→ CC1N=CC=CN1: barrier 56.4 ± 0.5 kcal/mol, energy change 4.2 ± 0.5 kcal/mol
→ C=C1NC=CCN1: barrier 62.5 ± 0.5 kcal/mol, energy change 11.4 ± 0.5 kcal/mol
→ C[C@@H]1N=C[C@H]2CN12: barrier 74.8 ± 0.5 kcal/mol, energy change 22.0 ± 0.5 kcal/mol
→ C=C/N=C(/C)N=C: barrier 104.7 ± 2.1 kcal/mol, energy change 24.7 ± 0.5 kcal/mol